Calculated reaction energies (gas phase, electronic energies; reactants and products apart; closed-shell steps only; ±0.6 kcal/mol)

From CC(O)/C(=C/N)CN

| product | reaction energy (kcal/mol) |
|---|---|
| CC=O.N/C=C\CN | 16 |
| C=C(C(N)N)C(C)O | 2 |
| C[C@H](O)[C@H](C=N)CN | -1 |
| C.N/C=C(/C=O)CN | 2 |

---

From Cl.Nc1ccc(C2C=CCC2)cc1

| product | reaction energy (kcal/mol) |
|---|---|
| Nc1ccc([C@H]2CCC[C@@H]2Cl)cc1 | -18 |
| Nc1ccc([C@H]2CC[C@H](Cl)C2)cc1 | -18 |

---

From FCC1C=CCC1.NN

| product | reaction energy (kcal/mol) |
|---|---|
| NN[C@H]1CC[C@H](CF)C1 | -19 |

---

From C1=CC(C2CC2)CC1.FB(F)F

| product | reaction energy (kcal/mol) |
|---|---|
| FB(F)[C@H]1C[C@@H](F)C[C@@H]1C1CC1 | 17 |

---

From C1=CC(C2CCC2)CC1.CO

| product | reaction energy (kcal/mol) |
|---|---|
| CO[C@H]1CCC[C@@H]1C1CCC1 | -16 |

---

From C=CO.SC1C=CCC1

| product | reaction energy (kcal/mol) |
|---|---|
| O=CC[C@H]1CC[C@@H](S)C1 | -30 |
| O=CC[C@H]1CCC[C@H]1S | -31 |
| OCCC1C=C(S)CC1 | -22 |
| OCC[C@H]1C=CC[C@H]1S | -19 |
| C=CO[C@H]1CC[C@@H](S)C1 | -15 |

---

From C[C@H]1C[C@H]2[C@@H](N)O[C@@H]1NN2C

| product | reaction energy (kcal/mol) |
|---|---|
| C[C@@H]1C=NN(C)[C@H]([C@@H](N)O)C1 | -3 |
| C[C@H]1C[C@@H](C=N)N(C)N[C@H]1O | 4 |

---

From C#CC(O)PS.NCCC(N)=O

| product | reaction energy (kcal/mol) |
|---|---|
| C#C[C@H](O)P(S)O[C@H](N)CCN | -8 |
| C#CC(O)P(N)S.NCCC=O | 5 |
| C#CC(O)P(S)CCN.NC=O | 0 |

---

From CC(C)C1C=CCC1.Cl

| product | reaction energy (kcal/mol) |
|---|---|
| CC(C)[C@H]1CCC[C@H]1Cl | -19 |
| CC(C)[C@H]1CC[C@@H](Cl)C1 | -18 |
| CC(C)[C@H]1CCC[C@@H]1Cl | -18 |

---

From N#CCC1C=CCC1.NO

| product | reaction energy (kcal/mol) |
|---|---|
| N#CC[C@H]1CC[C@H](ON)C1 | -17 |
| N#CC[C@H]1CC[C@@H](ON)C1 | -17 |
| N#CC[C@H]1CCC[C@@H]1NO | -21 |

---

From CO.ClC1C=CCC1

| product | reaction energy (kcal/mol) |
|---|---|
| CO[C@H]1CC[C@@H](Cl)C1 | -15 |
| C[C@H]1[C@@H](O)CC[C@@H]1Cl | -26 |
| C[C@H]1CC[C@H](Cl)[C@H]1O | -27 |
| OC[C@H]1CC[C@H](Cl)C1 | -25 |

---

From CN(C)C.COC1C=CCC1

| product | reaction energy (kcal/mol) |
|---|---|
| CO[C@H]1CC[C@@H](N(C)C)[C@H]1C | -24 |